Computed reactions and their energies (electronic energies, gas phase; reactants and products apart; closed-shell steps only)

C1CC([OH:2])=[CH:1]C1>>C1CC(=[O:2])[CH2:1]C1
broken O2–H3; formed C1–H3
ΔE = -11.5 ± 0.2 kcal/mol

OC1=C[CH2:2]C[CH2:1]1>>OC1=[CH:1]C[CH:2]=C1.[H:3][H:4]
broken C1–H3, C2–H4; formed H3–H4
ΔE = 31.9 ± 0.2 kcal/mol

C1=[C:1]([OH:3])[CH2:2]CC1>>C(CC[CH3:2])=[C:1]=[O:3]
broken C1–C2, O3–H4; formed C2–H4
ΔE = 10.2 ± 0.2 kcal/mol

C1=C([OH:2])CC[CH2:1]1>>C1=[CH:1]CCC1=[O:2].[H:3][H:4]
broken C1–H3, O2–H4; formed H3–H4
ΔE = 19.2 ± 0.2 kcal/mol

C1=C([OH:2])[CH2:1]CC1>>C1=C([OH2+:2])[CH-:1]CC1
broken C1–H3; formed O2–H3
ΔE = 101.9 ± 0.3 kcal/mol


C1CC(C2CC[CH:1]=C2[SH:2])C1>>C1CC(C2CC[CH2:1]C2=[S:2])C1
broken S2–H3; formed C1–H3
ΔE = -2.7 ± 0.7 kcal/mol

C1CC(C2CC[CH:1]=[C:2]2[SH:3])C1>>C1CC([C@@H]2CC[C@@H:1]3[C@H:2]2[S:3]3)C1
broken S3–H4; formed C1–S3, C2–H4
ΔE = -2.6 ± 0.7 kcal/mol

C1CC(C2CC[CH:1]=[C:2]2[SH:3])C1>>C1CC([C@@H]2CC[C@H:1]3[C@@H:2]2[S:3]3)C1
broken S3–H4; formed C1–S3, C2–H4
ΔE = -4.0 ± 0.7 kcal/mol

SC1=CCCC1[CH:1]1C[CH2:2][CH2:3]1>>SC1=CCCC1[C:1](C[CH3:2])=[CH2:3]
broken C1–H4, C2–C3; formed C2–H4
ΔE = -5.8 ± 0.7 kcal/mol


CC[Si](S)(Br)[CH3:1].O=[C:2]=C/C=[N:3]\O>>CC[Si](S)(Br)[CH2:1][C:2](=O)/C=C\[NH:3]O
broken C1–H4; formed C1–C2, H4–N3
ΔE = -17.9 ± 0.8 kcal/mol

C[Si](S)(Br)C[CH3:1].O=[C:2]=C/C=[N:3]\O>>C[Si](S)(Br)C[CH2:1][C:2](=O)/C=C\[NH:3]O
broken C1–H4; formed C1–C2, H4–N3
ΔE = -18.0 ± 0.8 kcal/mol


CS[C@H]1CC[C@@:2](N)(C#[CH:1])[O:4][CH2:3]1>>CSC(CC[C:2](N)=C=[CH2:1])[CH:3]=[O:4]
broken C2–O4, C3–H5; formed C1–H5
ΔE = 2.5 ± 0.8 kcal/mol

C#[C:1][C@:2]1([NH2:3])CC[C@H](SC)CO1>>C#[CH:1].CSC1CC[C:2](=[NH:3])OC1
broken C1–C2, N3–H4; formed C1–H4
ΔE = 17.1 ± 0.8 kcal/mol

C#C[C@:1]1(N)[CH2:2]C[C@H](SC)C[O:3]1>>C#C/[C:1](N)=[CH:2]\CC(C[OH:3])SC
broken C1–O3, C2–H4; formed O3–H4
ΔE = 10.2 ± 0.8 kcal/mol

C#C[C@@:1]1([NH2:2])OC[C@@H](SC)C[CH2:3]1>>C#C[C:1]1=[CH:3]CC(SC)CO1.[NH3:2]
broken C1–N2, C3–H4; formed N2–H4
ΔE = 16.4 ± 0.8 kcal/mol

C#C[C@]1(N)C[CH2:1][C@H:2]([S:3]C)CO1>>C#CC1(N)C[CH:1]=[CH:2]CO1.C[SH:3]
broken C1–H4, C2–S3; formed S3–H4
ΔE = 26.1 ± 0.8 kcal/mol

CS[C@H]1CC[C@]([C:2]#[CH:1])([NH2:3])OC1>>CS[C@H]1CC[C@]2(OC1)[C:2](=[CH2:1])[NH:3]2
broken N3–H4; formed C1–H4, C2–N3
ΔE = 8.0 ± 0.8 kcal/mol